Calculated relative energies of isomers, kcal/mol (electronic energies, gas phase; best shapes found)

C=C(N)S/C(C)=C\N < CC(=[NH2+])S/C(C)=C\[NH-] < C=C([NH-])[SH+]/C(C)=C\N
0.0, 27.5 ± 0.6, 50.7 ± 0.6

---

C=NC1=CC(=N)C(C[SiH3])C1 < C1[SiH2]N[C@@H]2[C@@H]1CC1=NC[C@@H]12 < N#CC1CN=C1CCC[SiH3] < N=C1[C@@H](C[SiH3])CC2=NC[C@H]12 < NC1=C2CN=C2CC1C[SiH3] < [NH+]#CC(C[SiH3])CC1=CC[N-]1
0.0, 0.6 ± 0.7, 8.3 ± 0.7, 22.4 ± 0.7, 26.5 ± 0.7, 87.4 ± 2.1

---

N=CN/C(Cl)=C\O < N[C@@H]1N[C@]1(Cl)C=O < N/C=[NH+]/C(Cl)=C\[O-] < N/C=[NH+]\C(Cl)=C\[O-] < N/C=[NH+]/C(Cl)=C/[O-] < O[C@@H]1N[C@@H]2N[C@@]21Cl
0.0, 10.3 ± 0.5, 14.2 ± 0.5, 20.2 ± 0.5, 22.8 ± 0.5, 31.7 ± 0.5

---

CNP1CCCC(=O)C1 < C=CP(CC(C)=O)NC < C=C1CP(NC)CCO1 < C=CP(CC(=C)O)NC < C=C(C)OCC/P=N\C < C=C=CP(CCO)NC
0.0, 18.6 ± 0.6, 20.2 ± 0.6, 29.7 ± 0.6, 40.9 ± 0.6, 45.2 ± 0.7

---

CC[C@@]1(C)C=C[SiH2]O[C@@H]1C=O < CC[C@@]12C=C[SiH2]O[C@@H]1COC2 < CCC1(/C=C\[SiH2]O)C=COC1 < CCC1=CC=[SiH]OC1COC
0.0, 0.8 ± 0.8, 7.0 ± 0.8, 38.8 ± 0.8

---

CC1(C)C=C(Cl)CP1 < C[C@@]12C[C@@H]1[C@@H](Cl)CP2 < CC1(C)[C@@H]2[C@H](Cl)CP21
0.0, 5.4 ± 0.6, 10.2 ± 0.6